Partners for OB(O)C1CS1: lowest calculated barriers found (gas phase, no zero-point energy; reactants and products apart; closed-shell steps only; machine-learned potential, ±0.7 kcal/mol)

| partner | products | barrier (kcal/mol) | reaction energy (kcal/mol) |
|---|---|---|---|
| performic acid | O=CO.O=S1CC1B(O)O | 12 | -45 |
| phosphoric acid | OB(OP(O)(O)(O)O)C1CS1 | 15 | 3 |
| phosphaethene | CPOB(O)C1CS1 | 33 | -32 |
| methyl vinyl ether | CO[C@@H](C)OB(O)[C@H]1CS1 | 45 | -16 |
| isoprene | C=CC(C)(C)OB(O)C1CS1 | 53 | -8 |
| vinyl alcohol | OCCOB(O)C1CS1 | 68 | -8 |